Calculated reactions and barriers (gas phase, no zero-point energy; products apart; closed-shell steps only; ±0.6 kcal/mol)

CC(O)C1=N[NH:1][CH2:2]1>>CC(O)C(N=[NH:1])=[CH2:2]
broken N1-C2
activation energy 33 kcal/mol   ΔE = -4 kcal/mol

CC(O)[C:1]1=NN[CH2:2]1>>C[C@@H](O)[C@H:1]1N=[NH+][CH-:2]1
broken C2-H3; formed C1-H3
activation energy 50 kcal/mol   ΔE = 26 kcal/mol

CC(O)C1=[N:1][NH:2]C1>>CC(O)C1=[NH+:1][N-:2]C1
broken N2-H3; formed N1-H3
activation energy 69 kcal/mol   ΔE = 27 kcal/mol

C[CH:1](C1=N[NH:3]C1)[OH:2]>>C/[CH:1]=C1/C[N:3]=N1.[OH2:2]
broken C1-O2, N3-H4; formed O2-H4
activation energy 84 kcal/mol   ΔE = 13 kcal/mol

CP(C)[C@]1(C)C[CH:4]=N[C@@H:3]1[NH:2][CH3:1]>>CP(C)C1(C)C[CH2:4]N=[CH:3]1.[CH2:1]=[NH:2]
broken C1-H5, N2-C3; formed C4-H5
activation energy 59 kcal/mol   ΔE = 19 kcal/mol

CP(C)[C@@]1(C)CC=[N:3][C@H:2]1[NH:1]C>>CP(C)C(C)(CC=[NH:3])/[CH:2]=[N:1]\C
broken N1-H4, C2-N3; formed N3-H4
activation energy 59 kcal/mol   ΔE = 18 kcal/mol

CP(C)[C@]1(C)CC=[N:3][C@@H:2]1[NH:1]C>>CP(C)C(C)(CC=[NH:3])/[CH:2]=[N:1]/C
broken N1-H4, C2-N3; formed N3-H4
activation energy 60 kcal/mol   ΔE = 9 kcal/mol

CN[C@H:1]1[C@@](C)(P(C)C)CC=[N:2]1>>CN[C:1]1=[NH+:2][CH-]CC1(C)P(C)C
broken C1-H3; formed N2-H3
activation energy 79 kcal/mol   ΔE = 39 kcal/mol

CP(C)[C@:3]1(C)CC=N[C@@H:2]1[NH:1]C>>CP(C)[CH:3](C)C/C=N\[CH:2]=[N:1]/C
broken N1-H4, C2-C3; formed C3-H4
activation energy 90 kcal/mol   ΔE = 14 kcal/mol

C[C:1]1([F:2])C=C(N)[CH2:3]CC1>>C[C:1]1=CC(N)=[CH:3]CC1.[FH:2]
broken C1-F2, C3-H4; formed F2-H4
activation energy 40 kcal/mol   ΔE = 16 kcal/mol

C[C:1]1([F:2])C=[C:3](N)CCC1>>C[C:1]1=C[C:3](N)([F:2])CCC1
broken C1-F2; formed F2-C3
activation energy 41 kcal/mol   ΔE = -1 kcal/mol

CC1(F)C=C([NH2:1])[CH2:2]CC1>>CC1(F)C=C([NH3+:1])[CH-:2]CC1
broken C2-H3; formed N1-H3
activation energy 79 kcal/mol   ΔE = 63 kcal/mol

NC1=C[C:2](F)([CH3:1])CC[CH2:3]1>>NC1=[CH:3]CC[C:2](F)=C1.[CH4:1]
broken C1-C2, C3-H4; formed C1-H4
activation energy 83 kcal/mol   ΔE = 25 kcal/mol